Computed reactions, easiest found (gas phase, electronic energies; products apart; closed-shell steps only; machine-learned potential)

From C=CC12C[B-]1(CCl)[NH+]2C
* C=CC(=C)B(CCl)NC, activation energy 16.4 ± 0.6 kcal/mol, energy change -48.3 ± 0.6 kcal/mol
* C/C=C1\C=[B-](CCl)[NH+]1C, activation energy 53.8 ± 0.6 kcal/mol, energy change -12.6 ± 0.6 kcal/mol
* C=C=C1C[BH-](CCl)[NH+]1C, activation energy 65.8 ± 0.7 kcal/mol, energy change +1.5 ± 0.6 kcal/mol

From COCC(Cl)CCS(C)(=O)=O
* COCC(Cl)CC=S(C)(=O)O, activation energy 64.4 ± 0.8 kcal/mol, energy change +47.1 ± 0.8 kcal/mol
* C=S(=O)(O)CCC(Cl)COC, activation energy 65.9 ± 0.8 kcal/mol, energy change +47.5 ± 0.8 kcal/mol
* COCC1(Cl)CCS1(C)(=O)O, activation energy 81.7 ± 0.8 kcal/mol, energy change +57.6 ± 0.8 kcal/mol
* COC1C(Cl)CCS1(C)(=O)O, activation energy 85.9 ± 0.8 kcal/mol, energy change +58.0 ± 0.8 kcal/mol
* C=C(Cl)COC.C=S(C)(=O)O, activation energy 93.0 ± 0.8 kcal/mol, energy change +72.4 ± 0.8 kcal/mol

From C=C(C)PC(C)=S
* C=C(C)/P=C(\C)S, activation energy 35.3 ± 0.5 kcal/mol, energy change +1.6 ± 0.5 kcal/mol
* C=C(C)P1SC1C, activation energy 42.1 ± 2.1 kcal/mol, energy change -18.6 ± 0.5 kcal/mol
* C=C1CC(C)(S)P1, activation energy 47.7 ± 0.5 kcal/mol, energy change +3.5 ± 0.5 kcal/mol
* C#CC.CC(=P)S, activation energy 58.1 ± 0.5 kcal/mol, energy change +38.7 ± 0.5 kcal/mol
* C=C=C.CC(=P)S, activation energy 59.4 ± 0.5 kcal/mol, energy change +40.1 ± 0.5 kcal/mol
* C=C1PC(C)CS1, activation energy 64.1 ± 0.5 kcal/mol, energy change -16.2 ± 0.5 kcal/mol

From CCC(Cl)C=O
* C/C=C/C=O.Cl, activation energy 59.8 ± 0.4 kcal/mol, energy change +13.0 ± 0.4 kcal/mol
* C/C=C\C=O.Cl, activation energy 60.1 ± 0.4 kcal/mol, energy change +15.6 ± 0.4 kcal/mol
* C=C.O/C=C/Cl, activation energy 62.0 ± 0.4 kcal/mol, energy change +37.8 ± 0.4 kcal/mol
* C=C.O/C=C\Cl, activation energy 64.4 ± 0.4 kcal/mol, energy change +33.2 ± 0.4 kcal/mol
* CCC=C=O.Cl, activation energy 69.3 ± 2.0 kcal/mol, energy change +17.2 ± 0.4 kcal/mol
* CC/C(Cl)=C\O, activation energy 71.3 ± 0.4 kcal/mol, energy change +8.2 ± 0.4 kcal/mol
* CC(Cl)CC=O, activation energy 71.7 ± 0.5 kcal/mol, energy change -2.4 ± 0.4 kcal/mol
* C/C=C/Cl.C=O, activation energy 81.0 ± 0.4 kcal/mol, energy change +30.5 ± 0.4 kcal/mol
* CC.O=C=CCl, activation energy 85.5 ± 0.4 kcal/mol, energy change +31.1 ± 0.4 kcal/mol
* CCO/C=C/Cl, activation energy 89.8 ± 2.0 kcal/mol, energy change +18.1 ± 0.4 kcal/mol